Calculated reaction energies (electronic energies, gas phase; relative to separate molecules; products apart, ions in contact; closed-shell steps only; machine-learned potential)

C#CC1NS1.ClC1OC12CC2

| product | reaction energy (kcal/mol) | kind |
|---|---|---|
| C=C([C@@H]1NS1)[C@@H]1C[C@@]12O[C@@H]2Cl | -43 ± 1 | addition |

C#CO[C@@H]1N[C@@H]1N=O

| product | reaction energy (kcal/mol) | kind |
|---|---|---|
| C#COC1NC=NO1 | -49 ± 1 | [1,3] shift of a group |
| C=C=O.O=NC1C=N1 | -13 ± 1 | loss of ketene |
| N=CC(C=C=O)N=O | -55 ± 1 |  |
| O=C=CN/C=C\N=O | -53 ± 1 |  |
| C#CO.O=NC1C=N1 | +20 ± 1 |  |
| C#COC1N/C1=N/O | -2 ± 1 | [1,3] hydrogen shift |

CC1(CC=N)CCC(=O)C1

| product | reaction energy (kcal/mol) | kind |
|---|---|---|
| C=CN.CC1=CC(=O)CC1 | +17 ± 1 |  |
| CC1(CC=N)C=C(O)CC1 | +11 ± 1 | [1,3] hydrogen shift |
| CCC1(C)CC=NC(=O)C1 | -4 ± 1 |  |
| C=CC(C)(CC=N)CC=O | +25 ± 1 |  |
| C=C(CC=N)CCC(C)=O | +16 ± 1 |  |
| C#N.CC1(C)CCC(=O)C1 | +7 ± 1 | loss of hydrogen cyanide |

C=C(N)C#C[C@]1(C)C[C@H](F)C1

| product | reaction energy (kcal/mol) | kind |
|---|---|---|
| CC(=N)C#C[C@]1(C)C[C@H](F)C1 | -4 ± 1 | [1,3] hydrogen shift |
| CC(N)=C=C1[C@@H]2[C@H](F)C[C@]12C | +18 ± 1 |  |
| CC1=C=C=C(N)CCC(F)C1 | -5 ± 1 | [1,5] shift of a group |
| C#C[C@]1(C)C[C@H](F)C1.C=C=N | +33 ± 1 |  |

C=NOCNC.CC1N=CN1C

| product | reaction energy (kcal/mol) | kind |
|---|---|---|
| CNCONCC1N=C(C)N1C | -17 ± 1 | addition |

BC1CC(=C(Cl)C2(O)CN2)C1

| product | reaction energy (kcal/mol) | kind |
|---|---|---|
| BC1CC(=C(Cl)C(=O)CN)C1 | -22 ± 1 |  |
| BC1CC(=C(Cl)[C-](O)[NH+]=C)C1 | +16 ± 1 | ring opening |
| BC1C=C(/C(Cl)=C(\O)NC)C1 | -11 ± 1 |  |

N#C[C@@H]1C[C@@H]1F.NC1CCC1

| product | reaction energy (kcal/mol) | kind |
|---|---|---|
| N=C(NC1CCC1)[C@@H]1C[C@@H]1F | -14 ± 1 | addition |

CC(=N)C1(C)C(O)=C1OCN

| product | reaction energy (kcal/mol) | kind |
|---|---|---|
| CC(=N)/C(C)=C(\[C]O)OCN | +7 ± 1 | ring opening |
| C=N.CC(=N)[C@@]1(C)C(=O)[C@@H]1O | -2 ± 1 |  |
| CC#N.CC1=C(OCN)C1O | -3 ± 1 |  |
| C=[NH2+].CC(=N)C1(C)C([O-])=C1O | +39 ± 2 | dissociation |
| C=C(N)C1(C)C(O)=C1OCN | 0 ± 1 | [1,3] hydrogen shift |
| CC(=N)/C(C)=C(/C=O)OCN | -44 ± 1 |  |
| CC1=C(OCN)C1=O.CC=N | -5 ± 1 |  |
| C.CC(=N)C1=C(OCN)C1=O | -13 ± 1 | loss of methane |